Calculated reaction path (gas phase, electronic energies; ±3 kJ/mol)

CC(C)NC(=O)NOC(F)(F)F → CC(C)[NH2+]/C([O-])=N/OC(F)(F)F ([1,3] hydrogen shift)

Reactant (Å):
N -0.51 0.44 -0.40
C 0.59 0.56 0.40
O 0.62 0.39 1.59
N 1.73 0.91 -0.37
C -1.73 -0.17 0.15
C -2.91 0.24 -0.71
C -1.59 -1.68 0.25
O 2.77 1.38 0.45
C 3.82 0.50 0.40
F 4.35 0.44 -0.82
F 3.48 -0.72 0.75
F 4.73 0.97 1.23
H -0.34 0.28 -1.38
H 1.55 1.66 -1.03
H -1.84 0.24 1.15
H -2.78 -0.12 -1.74
H -3.83 -0.18 -0.32
H -3.01 1.33 -0.74
H -2.48 -2.11 0.71
H -1.47 -2.12 -0.74
H -0.73 -1.94 0.86

Transition state (Å), 181 kJ/mol above it:
N -0.58 0.98 -0.21
C 0.51 1.09 0.83
O 0.37 1.26 2.01
N 1.50 0.92 -0.05
C -1.61 -0.05 0.06
C -2.67 0.04 -1.02
C -0.95 -1.41 0.11
O 2.82 1.10 0.39
C 3.50 -0.07 0.33
F 3.57 -0.56 -0.90
F 2.95 -1.01 1.10
F 4.72 0.17 0.76
H -1.00 1.89 -0.34
H 0.55 0.84 -0.91
H -2.04 0.18 1.03
H -2.25 -0.18 -2.00
H -3.46 -0.67 -0.82
H -3.12 1.04 -1.06
H -1.70 -2.17 0.34
H -0.49 -1.66 -0.85
H -0.18 -1.46 0.88

Product (Å), at 86 kJ/mol:
N -0.56 1.01 -0.43
C 0.64 1.14 0.57
O 0.34 1.40 1.71
N 1.68 0.91 -0.20
C -1.54 -0.03 0.01
C -2.76 0.02 -0.88
C -0.86 -1.38 0.01
O 2.85 1.04 0.63
C 3.53 -0.12 0.58
F 3.91 -0.46 -0.65
F 2.84 -1.15 1.07
F 4.62 0.03 1.32
H -1.01 1.92 -0.48
H -0.16 0.78 -1.34
H -1.79 0.26 1.03
H -2.50 -0.24 -1.91
H -3.50 -0.69 -0.53
H -3.22 1.01 -0.88
H -1.56 -2.13 0.37
H -0.54 -1.66 -0.99
H 0.02 -1.39 0.66

Changing bonds at start, saddle and product (Å; atoms numbered as listed): N4–H14 1.01, 1.28, 2.17; N1–H14 2.48, 1.33, 1.02


CC1CCCS/C1=C(/F)Cl → C=CC[C@H](C)C(=S)[C@H](F)Cl

Reactant (Å):
C -2.00 0.75 -0.61
C -0.86 0.20 0.25
C -0.50 -1.23 -0.16
C 0.89 -1.61 0.34
C 1.98 -0.97 -0.52
S 1.60 0.76 -0.98
C 0.35 1.10 0.19
C 0.41 2.21 0.93
F -0.61 2.54 1.74
Cl 1.65 3.37 0.97
H -2.34 1.72 -0.24
H -1.66 0.87 -1.64
H -2.84 0.06 -0.61
H -1.20 0.18 1.29
H -0.52 -1.31 -1.25
H -1.25 -1.91 0.23
H 1.03 -2.69 0.33
H 1.00 -1.28 1.37
H 2.07 -1.51 -1.46
H 2.94 -0.99 -0.01

Transition state (Å), 243 kJ/mol above it:
C -1.82 0.54 -1.34
C -1.07 0.45 -0.03
C -0.54 -1.10 0.20
C 0.90 -1.22 0.50
C 1.78 -0.88 -0.57
S 1.33 1.14 -1.11
C 0.13 1.32 0.08
C 0.66 1.26 1.40
F -0.23 1.29 2.42
Cl 2.10 2.14 1.86
H -2.25 1.53 -1.47
H -1.15 0.35 -2.18
H -2.62 -0.19 -1.36
H -1.74 0.66 0.80
H -0.75 -1.57 -0.76
H -1.16 -1.55 0.97
H 1.26 -1.76 1.36
H 1.01 0.06 1.31
H 1.48 -1.23 -1.55
H 2.85 -0.94 -0.38

Product (Å), at 73 kJ/mol:
C -2.06 0.82 -0.68
C -0.84 0.25 0.03
C -0.46 -1.13 -0.55
C 0.64 -1.79 0.21
C 1.87 -1.99 -0.27
S 0.99 1.65 -1.49
C 0.34 1.19 -0.08
C 0.89 1.61 1.27
F -0.15 2.09 2.02
Cl 2.16 2.82 1.24
H -2.34 1.78 -0.24
H -1.85 0.97 -1.73
H -2.90 0.14 -0.58
H -1.07 0.12 1.09
H -0.18 -1.00 -1.60
H -1.36 -1.75 -0.53
H 0.42 -2.09 1.22
H 1.29 0.73 1.78
H 2.13 -1.70 -1.28
H 2.64 -2.46 0.32

Bond lengths, start to saddle to product (Å; atoms in order): C4–H18 1.09, 1.51, 3.04; C5–S6 1.83, 2.14, 3.93; C8–H18 3.57, 1.25, 1.09